[1,4] shift of a group: 6 computed examples (electronic energies, gas phase)

reaction energy in kcal/mol
C#CSC(Cl)(C#C)C#C → C#CC(C#C)=[S+]/[C-]=C\Cl: 12.1 ± 0.7
CCC1=C(C(C)=S)S1 → CCC1=C([S-])C(C)=[S+]1: 16.8 ± 2.2
CC1CSN(C)C(=S)O1 → CC1C[S+]1N(C)C([O-])=S: 31.1 ± 0.6
NC1=CCC(OF)=NO1 → [NH2+]=C1ON=C([O-])CC1F: -71.3 ± 0.7
B/C(C)=N/C(Cl)(Br)SC → C/[S+]=C(Cl)/N=C(/C)[BH2-]Br: -26.4 ± 0.7
CCCCC(C)/C(=C/N)OC → CCCCC(C)/C([O-])=C/[NH2+]C: 8.3 ± 0.8